Loss of hydrogen bromide: 6 computed examples (gas phase, electronic energies; products apart; closed-shell steps only; ±0.02 eV)

(reaction energy; eV)
BrC1(Br)CCCO1>>Br.BrC1=CCCO1  0.90
O=C(Cl)N1NC1(O)Br>>Br.O=C(Cl)N1NC1=O  0.41
CC(C)(F)CC(C)(O)Br>>Br.CC(=O)CC(C)(C)F  0.37
C=C=CC1(Br)CCC1>>Br.C#CC=C1CCC1  0.93
CC(C)(Br)C1(F)CC1>>Br.C=C(C)C1(F)CC1  0.98
BrCC1COCOC1>>Br.C=C1COCOC1  0.97